Lowest calculated barriers found (gas phase, electronic energies; from a machine-learned potential, ±0.5 kcal/mol)

From C/C(=C/C1CO1)c1ccc(C)cc1
  CC1=CC2OCC=CC(C)=C2C=C1   barrier 43.9 kcal/mol; ΔE = 5.9 kcal/mol  ([1,5] shift of a group)